Calculated reaction energies (gas phase, no zero-point energy; reactants and products apart; closed-shell steps only; machine-learned potential, ±0.5 kcal/mol)

product, reaction energy (kcal/mol)

**C=C=O.[SiH4]**
O=CC[SiH3]	-30
C=CO[SiH3]	-41
O=C=C[SiH3].[H][H]	-3

* * *

**C=CCC=C=O.[SiH4]**
C=CCC([SiH3])C=O	-30
C=CC/C=C/O[SiH3]	-42
CC1CC=C1O[SiH3]	-43
C[C@H]1C[C@H]1C(=O)[SiH3]	-24

* * *

**O=C=Cc1ccncc1.[SiH4]**
O=CC([SiH3])c1ccncc1	-27
O=C/C=C1/C=CN=CC1[SiH3]	-6
O=C=CC1=CC([SiH3])N=CC1	3
O=C([SiH3])/C=C1/C=CN=CC1	2
O=C=CC1=CCN([SiH3])C=C1	-9
O=C=CC1C=CN([SiH3])C=C1	-8
O=C=CC1([SiH3])C=CNC=C1	6

* * *

**O=C=CCl.[SiH4]**
O=CC([SiH3])Cl	-36
[SiH3]O/C=C/Cl	-48
O=C=C([SiH3])Cl.[H][H]	-1

* * *

**O=C=C[N+](=O)[O-].[SiH4]**
O=C/C=[N+](/[O-])O[SiH3]	-44
O=C([SiH3])/C=[N+](/[O-])O	-25
O=C/C=[N+](\[O-])O[SiH3]	-44

* * *

**C=CC=C=O.[SiH4]**
C=CC([SiH3])C=O	-27
O=C/C=C\C[SiH3]	-30
C/C=C\C(=O)[SiH3]	-24

* * *

**COC=C=O.[SiH4]**
COC([SiH3])C=O	-37
COC([SiH3])=C=O.[H][H]	-1

* * *

**C#CC=C=O.[SiH4]**
C#C/C=C/O[SiH3]	-44
C#CC([SiH3])C=O	-29
O=CC=C=C[SiH3]	-36
C=C=CC(=O)[SiH3]	-29

* * *

**CN(C)C.O=C=CS**
CN(C)C.OC#CS	31

* * *

**CN(C)C.O=C=CC1CC1**
CN(C)CC(C=O)C1CC1	-24

* * *

**CC#CC=C=O.CN(C)C**
C/C(CN(C)C)=C1/CC1=O	-9

* * *

**CN(C)C.C[Si](C)(C)C=C=O**
CN(C)CC(=O)C[Si](C)(C)C	-22
CC[Si](C)(C)C=C=O.CNC	-2